Calculated start, saddle point and product (electronic energies, gas phase; from a machine-learned potential, ±0.7 kcal/mol)

CN/C(C)=C(/C=O)C(C)O → C=C(NC)/C(=C\O)C(C)O ([1,5] hydrogen shift)

Reactant (Å):
C -1.67 -1.96 1.39
N -0.64 -1.25 0.66
C -0.61 0.11 0.51
C -1.52 0.85 1.44
C 0.22 0.72 -0.39
C 0.38 2.17 -0.49
O -0.26 3.05 0.05
C 1.10 -0.07 -1.33
C 2.56 -0.10 -0.91
O 1.08 0.47 -2.65
H -1.59 -1.80 2.47
H -1.55 -3.02 1.20
H -2.67 -1.67 1.08
H -0.08 -1.80 0.04
H -2.56 0.69 1.15
H -1.32 1.92 1.40
H -1.41 0.48 2.46
H 1.20 2.45 -1.17
H 0.74 -1.11 -1.40
H 3.14 -0.67 -1.63
H 2.95 0.91 -0.86
H 2.66 -0.56 0.07
H 0.16 0.63 -2.89

Transition state (Å), 23.9 kcal/mol above it:
C -1.08 -1.91 1.92
N -0.42 -1.19 0.86
C -0.75 0.06 0.47
C -1.70 0.84 1.18
C 0.00 0.68 -0.58
C 0.19 2.05 -0.48
O -0.40 2.83 0.34
C 0.85 -0.12 -1.54
C 2.29 -0.29 -1.12
O 0.90 0.51 -2.82
H -0.83 -1.52 2.91
H -0.78 -2.95 1.87
H -2.16 -1.85 1.79
H 0.43 -1.58 0.50
H -2.47 1.30 0.56
H -1.00 2.03 1.06
H -2.09 0.43 2.11
H 0.95 2.50 -1.12
H 0.39 -1.11 -1.65
H 2.84 -0.89 -1.85
H 2.77 0.68 -1.04
H 2.37 -0.78 -0.14
H 0.00 0.76 -3.05

Product (Å), at 7.5 kcal/mol:
C -0.72 -1.71 2.26
N -0.12 -1.07 1.12
C -0.72 0.04 0.56
C -1.95 0.48 0.92
C 0.06 0.70 -0.51
C 0.31 2.02 -0.45
O -0.10 2.88 0.52
C 0.59 -0.12 -1.66
C 2.00 -0.63 -1.46
O 0.63 0.63 -2.87
H -0.87 -1.03 3.10
H -0.09 -2.54 2.58
H -1.69 -2.12 1.98
H 0.89 -1.01 1.15
H -2.42 1.26 0.35
H -0.64 2.37 1.14
H -2.52 0.02 1.71
H 0.89 2.52 -1.21
H -0.08 -0.98 -1.78
H 2.33 -1.17 -2.35
H 2.68 0.21 -1.29
H 2.06 -1.31 -0.61
H -0.24 1.02 -3.00

Bond lengths, start to saddle to product (Å; atoms in order): C4-H16 1.08, 1.39, 2.31; O7-H16 2.06, 1.23, 0.97


COC(=O)CCOCO → C=O.COC(=O)CCO (loss of formaldehyde)

Reactant (Å):
C -3.15 2.11 -0.76
O -2.45 1.11 -0.02
C -1.15 1.01 -0.30
O -0.59 1.69 -1.13
C -0.48 -0.03 0.55
C 0.92 -0.33 0.09
O 1.48 -1.24 1.03
C 2.77 -1.65 0.68
O 2.79 -2.50 -0.43
H -2.74 3.09 -0.54
H -4.18 2.05 -0.44
H -3.07 1.93 -1.83
H -0.47 0.33 1.58
H -1.09 -0.93 0.55
H 1.52 0.59 0.06
H 0.92 -0.76 -0.91
H 3.39 -0.80 0.41
H 3.17 -2.14 1.57
H 2.33 -3.31 -0.18

Transition state (Å), 48.3 kcal/mol above it:
C -3.18 1.93 -0.89
O -2.48 0.90 -0.18
C -1.15 0.95 -0.30
O -0.56 1.78 -0.94
C -0.49 -0.16 0.47
C 1.00 -0.18 0.23
O 1.58 -1.23 1.02
C 3.06 -1.73 0.52
O 2.62 -2.87 0.03
H -2.88 2.91 -0.52
H -4.23 1.75 -0.70
H -2.96 1.87 -1.95
H -0.70 -0.02 1.53
H -0.94 -1.11 0.18
H 1.46 0.76 0.53
H 1.23 -0.36 -0.83
H 3.38 -0.95 -0.18
H 3.63 -1.74 1.45
H 1.52 -2.27 0.52

Product (Å), at 14.7 kcal/mol:
C -3.35 2.01 -0.87
O -2.66 0.97 -0.15
C -1.33 1.01 -0.26
O -0.74 1.84 -0.90
C -0.68 -0.09 0.53
C 0.82 -0.12 0.32
O 1.44 -1.11 1.13
C 3.87 -2.16 0.20
O 3.42 -3.17 -0.27
H -3.04 2.99 -0.49
H -4.40 1.85 -0.69
H -3.12 1.95 -1.93
H -0.91 0.04 1.58
H -1.13 -1.04 0.23
H 1.25 0.83 0.63
H 1.06 -0.26 -0.73
H 3.97 -1.24 -0.39
H 4.21 -2.11 1.25
H 1.23 -1.97 0.77

Bond lengths, start to saddle to product (Å; atoms in order): O7-C8 1.40, 1.64, 2.80; O9-H19 0.96, 1.35, 2.71; O7-H19 2.55, 1.15, 0.96


C=C1C=CN=C1OC(=O)O → C=C1C=CNC1=O.O=C=O (loss of carbon dioxide)

Reactant (Å):
O 3.09 0.98 1.78
C 2.21 0.24 1.49
O 2.05 -0.98 1.93
O 1.24 0.72 0.58
C 0.21 -0.02 0.17
C -0.72 1.77 -1.31
C -0.76 0.54 -0.79
C -1.70 -0.56 -0.98
C -1.25 -1.57 -0.20
N -0.06 -1.23 0.51
H 1.23 -1.39 1.53
H -1.47 2.11 -2.01
H 0.08 2.45 -1.04
H -2.57 -0.56 -1.61
H -1.67 -2.55 -0.06

Transition state (Å), 5.3 kcal/mol above it:
O 3.14 0.88 1.87
C 2.27 0.14 1.57
O 1.95 -1.04 1.87
O 1.28 0.78 0.58
C 0.27 0.09 0.16
C -0.76 1.79 -1.34
C -0.75 0.57 -0.79
C -1.65 -0.57 -0.93
C -1.17 -1.55 -0.15
N 0.01 -1.14 0.52
H 0.93 -1.40 1.29
H -1.54 2.09 -2.03
H 0.02 2.50 -1.10
H -2.54 -0.61 -1.55
H -1.55 -2.55 0.02

Product (Å), at -26.4 kcal/mol:
O 3.62 0.80 2.24
C 2.98 -0.17 2.22
O 2.37 -1.16 2.24
O 1.16 0.93 0.43
C 0.22 0.26 0.05
C -0.95 1.82 -1.49
C -0.88 0.62 -0.91
C -1.74 -0.55 -1.01
C -1.22 -1.50 -0.20
N -0.06 -1.04 0.43
H 0.52 -1.55 1.08
H -1.74 2.07 -2.18
H -0.19 2.57 -1.28
H -2.62 -0.64 -1.61
H -1.57 -2.50 -0.01

Changing bonds at start, saddle and product (Å; atoms numbered as listed): C2-O4 1.41, 1.54, 2.78; O3-H11 0.99, 1.23, 2.23; N10-H11 1.66, 1.23, 1.00